Calculated reactions and barriers (gas phase, electronic energies; products apart; closed-shell steps only; ±3 kJ/mol)

reactant: CC/N=N/[C:2](Cl)(C#[CH:1])[O:3][NH2:4]
product: CC/N=N/[C:2](Cl)=C=[CH2:1].[O:3]=[NH:4]
bonds: broken C2-O3, N4-H5; formed C1-H5
barrier: 190 kJ/mol
reaction energy: +89 kJ/mol

reactant: C[CH2:4]/N=[N:3]/C(Cl)(ON)[C:2]#[CH:1]
product: C/[CH:4]=N/[N:3]1C(Cl)(ON)[C:2]1=[CH2:1]
bonds: broken C4-H5; formed C1-H5, C2-N3
barrier: 201 kJ/mol
reaction energy: +2 kJ/mol

reactant: C#CC(Cl)(ON)/[N:1]=N/[CH2:2]C
product: C#CC(Cl)(ON)[NH:1]/N=[CH:2]/C
bonds: broken C2-H3; formed N1-H3
barrier: 282 kJ/mol
reaction energy: -19 kJ/mol